Calculated reactions, lowest barriers found (electronic energies, gas phase; relative to separate molecules; products apart, ions in contact; closed-shell steps only)

C/C=N/C(C)(C)NC
1. C=C(C)NC.CC=N; energy change 71 ± 2 kJ/mol, activation energy 268 ± 2 kJ/mol
2. C=C(C)/N=C/C.CN; energy change 78 ± 2 kJ/mol, activation energy 290 ± 2 kJ/mol  (loss of methylamine)


CC(O)CPO.F[C@]1(Br)S[C@@H]1S
1. CC(O)C[PH2](O)S/C(S)=C(/F)Br; energy change -16 ± 4 kJ/mol, activation energy 173 ± 4 kJ/mol
2. CC(O)CP=[OH+].F[C@@H](Br)[C@H]([S-])S; energy change 79 ± 10 kJ/mol, activation energy 198 ± 9 kJ/mol


C1CC2NN2O1.N[C@]12CN[C@H]1C2
1. N[C@@H]1CCON1C[C@]1(N)C=NC1; energy change -236 ± 4 kJ/mol, activation energy 226 ± 4 kJ/mol


C[C@]1(C=O)C[C@@H]1C=O
1. C=C(C=O)C/C=C\O; energy change 0 ± 1 kJ/mol, activation energy 147 ± 1 kJ/mol
2. CC(=C=O)C(C)C=O; energy change -6 ± 1 kJ/mol, activation energy 258 ± 8 kJ/mol
3. C=C(C=O)/C(C)=C\O; energy change -15 ± 1 kJ/mol, activation energy 258 ± 2 kJ/mol
4. CC(C)(C=O)C=C=O; energy change -13 ± 1 kJ/mol, activation energy 260 ± 8 kJ/mol
5. CC1(C=O)C/C1=C/O; energy change 78 ± 1 kJ/mol, activation energy 302 ± 1 kJ/mol  ([1,3] hydrogen shift)
6. CC(=C=O)C/C=C/O; energy change 32 ± 1 kJ/mol, activation energy 341 ± 1 kJ/mol


FC#CC#CC1(Cl)CO1
1. O=C(C#CC#CF)CCl; energy change -103 ± 3 kJ/mol, activation energy 200 ± 3 kJ/mol
2. O=CC(Cl)C#CC#CF; energy change -85 ± 3 kJ/mol, activation energy 205 ± 9 kJ/mol
3. FC#CC1=C=C(Cl)CO1; energy change 41 ± 3 kJ/mol, activation energy 261 ± 3 kJ/mol  ([1,3] shift of a group)
4. FC1=C=C=C=C(Cl)OC1; energy change 58 ± 3 kJ/mol, activation energy 331 ± 3 kJ/mol  ([1,5] shift of a group)


[SiH3]C/C=C1\CO1
1. O=C1CC1C[SiH3]; energy change -43 ± 2 kJ/mol, activation energy 124 ± 9 kJ/mol  ([1,3] shift of a group)